Easiest reactions found, calculated (electronic energies, gas phase; ±0.04 eV)

product, barrier, reaction energy (eV)

O=P(O)(O)Oc1cccc(Cl)c1
O=P([O-])([OH2+])Oc1cccc(Cl)c1	2.13	1.45  ([1,3] hydrogen shift)